Easiest reactions found, calculated (electronic energies, gas phase; relative to separate molecules; products apart, ions in contact; closed-shell steps only; machine-learned potential)

From CN(C)/C(=C(\Cl)CO)N(C)O
→ CN(C)/C(C(Cl)CO)=[N+](\C)[O-]: barrier 97 ± 3 kJ/mol; reaction energy -31 ± 3 kJ/mol
→ CN(C)[C@@]1(O)N(C)[C@]1(Cl)CO: barrier 226 ± 9 kJ/mol; reaction energy -123 ± 3 kJ/mol
→ C/N=C(\N(C)O)C(C)(Cl)CO: barrier 330 ± 3 kJ/mol; reaction energy -72 ± 3 kJ/mol
→ CN(C)[C@@H](N(C)O)[C@]1(Cl)CO1: barrier 334 ± 3 kJ/mol; reaction energy 51 ± 3 kJ/mol

---

From C=NC1=NNC/C1=C/C
→ C=NC1=C(CC)CN=N1: barrier 339 ± 3 kJ/mol; reaction energy -8 ± 3 kJ/mol

---

From C=CC/C(C)=C/N
→ C[C@@H]1C[C@]1(C)C=N: barrier 262 ± 2 kJ/mol; reaction energy 5 ± 2 kJ/mol
→ C=C1CCCC1N: barrier 276 ± 9 kJ/mol; reaction energy -52 ± 2 kJ/mol
→ C=CCC(C)C=N: barrier 301 ± 2 kJ/mol; reaction energy -2 ± 2 kJ/mol
→ C=CC.CC#CN: barrier 314 ± 2 kJ/mol; reaction energy 162 ± 2 kJ/mol
→ C/C=C/C(C)=C/N: barrier 317 ± 2 kJ/mol; reaction energy -29 ± 2 kJ/mol
→ C#C.C=C(C)CN: barrier 318 ± 2 kJ/mol; reaction energy 178 ± 2 kJ/mol
→ CC1=C(N)CCC1: barrier 432 ± 2 kJ/mol; reaction energy -88 ± 2 kJ/mol

---

From C=C=NP1CC1.COC1CCP1
→ COC1CCP1C/C=N/P1CC1: barrier 159 ± 9 kJ/mol; reaction energy -133 ± 4 kJ/mol

---

From C/C(O)=N/C(=O)CC=O
→ CC(=O)/N=C(\O)CC=O: barrier 16 ± 3 kJ/mol; reaction energy 3 ± 3 kJ/mol

---

From CC1=CNO1.N#CCN
→ CC1(/N=C/CN)C=NO1: barrier 164 ± 3 kJ/mol; reaction energy -74 ± 3 kJ/mol
→ C[C@@H]1ON[C@H]1N=C=CN: barrier 190 ± 3 kJ/mol; reaction energy 30 ± 3 kJ/mol

---

From CCN/N=C/N.NC(O)C(=O)O
→ CCN/N=C/NC(O)(O)C(N)O: barrier 179 ± 4 kJ/mol; reaction energy -20 ± 4 kJ/mol
→ CCNNC=[NH2+].NC(O)C(=O)[O-]: barrier 234 ± 4 kJ/mol; reaction energy -39 ± 4 kJ/mol

---

From CC(=C=NCC=O)C(C)CO
→ C/C=C(C)/C=N\CC=O.C=O: barrier 200 ± 3 kJ/mol; reaction energy 59 ± 3 kJ/mol
→ C/C=C(C)\C=N/CC=O.C=O: barrier 201 ± 3 kJ/mol; reaction energy 57 ± 3 kJ/mol
→ C[C@@H]1CO/C(=N\CC=O)[C@H]1C: barrier 230 ± 3 kJ/mol; reaction energy -138 ± 3 kJ/mol
→ C[C@H](C#[N+]/C=C\[O-])[C@@H](C)CO: barrier 252 ± 3 kJ/mol; reaction energy 9 ± 3 kJ/mol
→ C/C(=C1\N=CCO1)C(C)CO: barrier 268 ± 3 kJ/mol; reaction energy -78 ± 3 kJ/mol
→ CC(=C=N/C=C\O)C(C)CO: barrier 309 ± 3 kJ/mol; reaction energy 6 ± 3 kJ/mol
→ C=O.CCC(C)=C=NCC=O: barrier 383 ± 3 kJ/mol; reaction energy 85 ± 3 kJ/mol

---

From C=C(CO)CF.FCC1(P)CS1
→ C[C@@](CO)(CF)P[C@]1(CF)CS1: barrier 168 ± 4 kJ/mol; reaction energy -108 ± 4 kJ/mol
→ C[C@@](CO)(CF)[C@H](F)[C@@]1(P)CS1: barrier 376 ± 4 kJ/mol; reaction energy -102 ± 4 kJ/mol

---

From C[C@@]1(/C=C/O)CCO[C@@H]1S
→ CC(C=S)(/C=C/O)CCO: barrier 163 ± 3 kJ/mol; reaction energy 56 ± 3 kJ/mol
→ C[C@@]12CCO[C@@H]1S[C@@H](O)C2: barrier 209 ± 3 kJ/mol; reaction energy -84 ± 3 kJ/mol
→ CC(/C=C/O)CCOC=S: barrier 301 ± 3 kJ/mol; reaction energy 24 ± 3 kJ/mol

---

From CC1(O)ON1P.CN(S)C=O
→ CC1(OC=O)ON1P.CNS: barrier 150 ± 3 kJ/mol; reaction energy 45 ± 3 kJ/mol

---

From CCC(C)P(CC)OC(C)=O
→ C=C=O.CCC(C)P(O)CC: barrier 299 ± 3 kJ/mol; reaction energy 150 ± 3 kJ/mol